Computed reactions and their energies (gas phase, no zero-point energy; relative to the pair in contact; products in contact; closed-shell steps only; ±3 kJ/mol)

C[Si:2](C)(C[CH:1]=C=O)[CH3:3].[Br-:4]>>C[Si:2](C)(C[C:1]#C[O-])[Br:4].[CH4:3]
broken C1–H5, Si2–C3; formed Si2–Br4, C3–H5
reaction energy 94 kJ/mol

C[Si](C)(C)[CH2:2][CH:1]=C=O.[Br-:3]>>C[Si](C)(C)[CH2:2][Br:3].[O-]C#[CH:1]
broken C1–C2; formed C2–Br3
reaction energy 192 kJ/mol